Calculated reactions and barriers (gas phase, no zero-point energy; relative to separate molecules; products in contact; closed-shell steps only)

C[SH:2].c1csc(C2=[CH:1]C2)c1 → C1=CC(=C2C[CH2:1]2)[S+]=C1.C[S-:2] (hydrogen transfer between molecules): broken S2-H3; formed C1-H3; Ea = 117 ± 9 kJ/mol; reaction energy 106 ± 9 kJ/mol

C[SH:3].c1c[cH:2]c(C2=[CH:1]C2)s1 → C[S:3][CH:1]1C/C1=C1/SC=C[CH2:2]1 (addition): broken S3-H4; formed C1-S3, C2-H4; Ea = 169 ± 3 kJ/mol; reaction energy -67 ± 3 kJ/mol

C1=C([c:1]2scc[cH:2]2)C1.C[SH:3] → C[S:3][C:1]1(C2=CC2)SC=C[CH2:2]1 (addition): broken S3-H4; formed C1-S3, C2-H4; Ea = 215 ± 9 kJ/mol; reaction energy 8 ± 3 kJ/mol

* * *

CC1=[CH:1]C[C@@H]2N[CH2:2][O:3][C@H:4]12 → CC1=[CH:4]C(N[CH:2]=[O:3])C[CH2:1]1 (rearrangement): broken C2-H5, O3-C4; formed C1-H5; Ea = 243 ± 3 kJ/mol; reaction energy -65 ± 3 kJ/mol

CC1=CC[C@@H]2[C@H]1[O:3][CH2:2][NH:1]2 → CC1=CC[C@@H]([N:1]=[CH2:2])[C@H]1[OH:3] (rearrangement): broken N1-H4, C2-O3; formed O3-H4; Ea = 245 ± 3 kJ/mol; reaction energy 42 ± 3 kJ/mol

CC1=CC[C@@H:1]2[NH:2]CO[C@H:3]12 → C/C1=C/C/[CH:1]=[N:2]\CO[CH2:3]1 (rearrangement): broken C1-C3, N2-H4; formed C3-H4; Ea = 432 ± 3 kJ/mol; reaction energy 84 ± 3 kJ/mol